Calculated start, saddle point and product (gas phase, electronic energies; machine-learned potential, ±0.6 kcal/mol)

N#CC(=O)OC1CN1 → C1=NC1.N#CC(=O)O

Start (Å)
N -0.390 3.849 0.196
C -0.528 2.701 0.183
C -0.756 1.248 0.131
O -1.792 0.784 -0.253
O 0.337 0.628 0.550
C 0.434 -0.799 0.631
C 0.811 -1.524 -0.591
N -0.507 -1.709 0.048
H 0.820 -1.042 1.609
H 0.861 -0.931 -1.494
H 1.475 -2.373 -0.542
H -1.239 -1.221 -0.450

Saddle point (Å), 30 kcal/mol above the start
N -0.877 3.892 -0.120
C -0.756 2.744 -0.047
C -0.589 1.275 0.057
O -1.573 0.587 -0.317
O 0.511 0.882 0.503
C 0.529 -1.200 0.775
C 0.857 -1.663 -0.561
N -0.491 -1.590 0.093
H 0.798 -0.991 1.794
H 1.116 -0.900 -1.283
H 1.219 -2.665 -0.731
H -1.217 -0.757 -0.144

Product (Å), +8 kcal/mol from the start
N -1.738 3.949 -1.221
C -1.303 2.937 -0.871
C -0.698 1.663 -0.446
O -1.623 0.804 -0.073
O 0.491 1.494 -0.464
C 0.713 -2.010 1.267
C 1.186 -1.810 -0.089
N -0.146 -1.420 0.571
H 0.840 -2.352 2.280
H 1.846 -0.985 -0.314
H 1.134 -2.617 -0.804
H -1.177 -0.040 0.186

Changing bonds at start, saddle and product (Å; atoms numbered as listed): O5–C6 1.43, 2.10, 3.92; N8–H12 1.01, 1.13, 1.77; O4–H12 2.09, 1.40, 0.99


C=CC(CO)[Se]C → C[Se]C/C=C/CO ([1,3] shift of a group)

Start (Å)
C -0.861 -2.548 0.893
C -0.813 -1.232 1.092
C -0.186 -0.261 0.145
Se 1.338 0.542 1.096
C 2.252 1.384 -0.402
C -1.214 0.766 -0.312
O -0.716 1.693 -1.260
H -0.423 -2.998 0.012
H -1.330 -3.207 1.607
H -1.255 -0.808 1.988
H 0.223 -0.795 -0.716
H 1.672 2.218 -0.778
H 2.424 0.647 -1.181
H 3.208 1.722 -0.010
H -2.082 0.232 -0.715
H -1.544 1.354 0.542
H -0.580 1.227 -2.088

Saddle point (Å), 41 kcal/mol above the start
C -0.006 -1.952 1.190
C -1.007 -1.059 0.851
C -1.106 -0.541 -0.428
Se 1.344 0.254 0.442
C 3.008 1.284 0.292
C -2.093 0.515 -0.808
O -1.653 1.347 -1.864
H 0.538 -2.485 0.424
H 0.153 -2.247 2.215
H -1.571 -0.583 1.645
H -0.572 -1.036 -1.233
H 2.769 2.345 0.293
H 3.562 1.017 -0.602
H 3.607 1.063 1.176
H -3.045 0.035 -1.070
H -2.278 1.171 0.039
H -1.534 0.809 -2.649

Product (Å), -1 kcal/mol from the start
C 0.803 -0.453 0.491
C -0.653 -0.168 0.393
C -1.400 -0.473 -0.670
Se 1.783 1.239 0.329
C 3.469 0.587 1.043
C -2.854 -0.147 -0.787
O -3.117 0.804 -1.813
H 1.132 -1.127 -0.298
H 1.068 -0.869 1.462
H -1.106 0.352 1.230
H -0.937 -0.974 -1.516
H 4.155 1.428 1.047
H 3.866 -0.201 0.411
H 3.327 0.228 2.058
H -3.435 -1.057 -0.962
H -3.209 0.308 0.134
H -2.777 0.458 -2.641

Bond lengths, start to saddle to product (Å; atoms in order): C3–Se4 1.97, 2.72, 3.75; C1–Se4 3.80, 2.69, 1.96